Easiest reactions found, calculated (gas phase, electronic energies; reactants and products apart; closed-shell steps only)

Start: C[BH2-]/[NH+]=C(\C)CCO

| product | reaction energy (kcal/mol) | barrier (kcal/mol) |
|---|---|---|
| CBNC(C)CCO | -29 ± 1 | 26 ± 1 |
| C=C(CCO)NBC.[H][H] | +3 ± 1 | 32 ± 1 |
| C=C(C)[NH2+][BH2-]C.C=O | +28 ± 1 | 46 ± 1 |
| BNC(=C)CCO.C | -2 ± 1 | 47 ± 1 |
| C[BH-]1[NH2+]C1(C)CCO | -3 ± 1 | 67 ± 1 |

Start: C=CC/C(=C\C)CC

| product | reaction energy (kcal/mol) | barrier (kcal/mol) |
|---|---|---|
| C=C[C@@]1(CC)C[C@H]1C | +5 ± 1 | 42 ± 1 |
| C/C=C1/CCC(C)C1 | -18 ± 1 | 94 ± 1 |
| CC[C@@H]1CC=C[C@@H]1C | -16 ± 1 | 106 ± 1 |

Start: C[C@@H]1C[C@H]1/C=N\C#N

| product | reaction energy (kcal/mol) | barrier (kcal/mol) |
|---|---|---|
| CC1C=CN=C=NC1 | +11 ± 1 | 54 ± 2 |

Start: C=NC(O)C=C(C)C

| product | reaction energy (kcal/mol) | barrier (kcal/mol) |
|---|---|---|
| C=N.CC(C)=CC=O | +10 ± 1 | 47 ± 1 |
| C=N/C=C/C(=C)C.O | +9 ± 1 | 65 ± 1 |
| C=N/C=C\C(C)(C)O | -3 ± 1 | 66 ± 1 |
| C=N[C@@H]1O[C@@H]1C(C)C | +10 ± 1 | 73 ± 1 |
| CC1(C)CN=C(O)C1 | -34 ± 1 | 73 ± 1 |
| C=N[C@@H]1O[C@H]1C(C)C | +10 ± 1 | 75 ± 1 |

Start: NCCC[C@@H](Cl)[C@H]1CO1

| product | reaction energy (kcal/mol) | barrier (kcal/mol) |
|---|---|---|
| CC(=O)C(Cl)CCCN | -28 ± 1 | 61 ± 2 |
| NCCCC(Cl)CC=O | -22 ± 1 | 62 ± 2 |
| C=N.CC[C@@H](Cl)[C@H]1CO1 | +21 ± 1 | 86 ± 2 |

Start: CNOC=O.O=C1N=CC1=S

| product | reaction energy (kcal/mol) | barrier (kcal/mol) |
|---|---|---|
| CN(OC=O)C1NC(=O)C1=S | -30 ± 1 | 22 ± 1 |